Lowest calculated barriers found (gas phase, no zero-point energy; products apart; closed-shell steps only)

Start: O=C1NC[SiH2]CO1
  OC1=NC[SiH2]CO1   activation energy 44.4 ± 0.5 kcal/mol   energy change 13.5 ± 0.5 kcal/mol
  C[SiH]1CNC(=O)O1   activation energy 53.7 ± 0.5 kcal/mol   energy change -51.7 ± 0.5 kcal/mol
  O=C=NC[SiH2]CO   activation energy 70.2 ± 0.5 kcal/mol   energy change 11.5 ± 0.5 kcal/mol
  C1NC2(CO2)O[SiH2]1   activation energy 71.9 ± 0.6 kcal/mol   energy change 9.6 ± 0.5 kcal/mol
  O[C@@]12NC[SiH2][C@@H]1O2   activation energy 78.5 ± 0.5 kcal/mol   energy change 31.9 ± 0.5 kcal/mol
  O=CNC[SiH2]C=O   activation energy 84.4 ± 0.5 kcal/mol   energy change 12.4 ± 0.5 kcal/mol
  O[C@@]12N[C@@H]1[SiH2]CO2   activation energy 93.9 ± 0.5 kcal/mol   energy change 36.0 ± 0.5 kcal/mol
Start: C[C@@H]1[C@@H]2[C@@H](F)[C@@]21C
  CC1=C(F)CC1C   activation energy 62.4 ± 0.5 kcal/mol   energy change -21.3 ± 0.5 kcal/mol
  C[C@@H]1C=C(F)[C@H]1C   activation energy 63.0 ± 0.5 kcal/mol   energy change -18.5 ± 0.5 kcal/mol
  C=C1[C@H](C)C[C@H]1F   activation energy 70.1 ± 0.5 kcal/mol   energy change -18.2 ± 0.5 kcal/mol
Start: CCOC(C)(Cl)NN(C)C
  CCO/C(C)=N/N(C)C.Cl   activation energy 11.2 ± 0.7 kcal/mol   energy change 6.1 ± 0.7 kcal/mol
  C/C(Cl)=N/N(C)C.CCO   activation energy 59.3 ± 0.7 kcal/mol   energy change 12.9 ± 0.7 kcal/mol
  C/C(Cl)=N\N(C)C.CCO   activation energy 62.3 ± 0.7 kcal/mol   energy change 15.5 ± 0.7 kcal/mol
  C=C.CN(C)NC(C)(O)Cl   activation energy 72.3 ± 0.7 kcal/mol   energy change 14.2 ± 0.7 kcal/mol
  C=NC.CCOC(C)(N)Cl   activation energy 78.1 ± 0.7 kcal/mol   energy change -5.5 ± 0.7 kcal/mol
  CCOC(C)(Cl)NCNC   activation energy 105.3 ± 0.7 kcal/mol   energy change -17.1 ± 0.7 kcal/mol
Start: CCC1=CCC1(C)C=O
  C=C/C(CC)=C(/C)C=O   activation energy 26.8 ± 0.4 kcal/mol   energy change -7.5 ± 0.4 kcal/mol
  C/C=C1/[C@@H]2C[C@@]1(C)[C@@H]2O   activation energy 59.9 ± 0.5 kcal/mol   energy change 27.2 ± 0.4 kcal/mol
  CC[C@@]12C=C[C@]1(C)[C@@H]2O   activation energy 64.3 ± 0.4 kcal/mol   energy change 30.6 ± 0.4 kcal/mol
  CC=C=CCC(C)C=O   activation energy 66.7 ± 2.0 kcal/mol   energy change 8.7 ± 0.4 kcal/mol
  CC[C@@]12C=C[C@]1(C)CO2   activation energy 75.0 ± 0.4 kcal/mol   energy change 21.7 ± 0.4 kcal/mol